Hydrogen shift, carried by another molecule, calculated (gas phase, no zero-point energy; reactants and products apart; closed-shell steps only; ±0.6 kcal/mol)

(barrier, reaction energy; kcal/mol)
CC(=O)CC=[N+]=[N-].CN | CC(=O)CC#[N+][NH-].CN | 34.1 | 20.3
C#CC=[N+]=[N-].CNC | C#CC#[N+][NH-].CNC | 33.6 | 23.4
C/N=C(\Br)NO.ClCNN1CC1 | CN/C(Br)=N/O.ClCNN1CC1 | 18.1 | -4.2
NN.[N-]=[N+]=CB(O)O | N=[N+]=C=[B-](O)O.NN | 46.8 | 23.4
C#[N+][O-].CSC=[N+]=[N-] | CSC=[N+]=[N-].[C-]#[N+]O | 51.1 | 14.7
[N-]=[N+]=CC1CCC1.c1ccncc1 | [NH-][N+]#CC1CCC1.c1ccncc1 | 50.0 | 20.6